Loss of water: 4 computed examples (gas phase, no zero-point energy; products apart; closed-shell steps only; machine-learned potential, ±0.6 kcal/mol)

(barrier, reaction energy; kcal/mol)
COC(O)(Cl)C(C)C → COC(Cl)=C(C)C.O: 73.8, 21.6
N#C[C@@]1(F)CNC[C@@H]1O → N#CC1(F)C=CNC1.O: 80.3, 6.9
CC(=O)C(Br)C(O)O → CC(=O)/C(Br)=C/O.O: 57.1, 13.7
C=C=C1OC=CNC1O → C#CC1=CNC=CO1.O: 66.4, 16.7